Calculated reaction energies (gas phase, no zero-point energy; products apart; closed-shell steps only; machine-learned potential, ±0.6 kcal/mol)

CC[CH2:1][CH:2](C(F)(F)F)[F:3]>>CC/[CH:1]=[CH:2]/C(F)(F)F.[FH:3]
broken C1-H4, C2-F3; formed F3-H4
ΔE +11.8 kcal/mol

CC[CH2:1][CH:2](C(F)(F)F)[F:3]>>CC/[CH:1]=[CH:2]\C(F)(F)F.[FH:3]
broken C1-H4, C2-F3; formed F3-H4
ΔE +14.1 kcal/mol

CCC[CH:1](F)[C:2](F)(F)[F:3]>>CCC[C:1](F)=[C:2](F)F.[FH:3]
broken C1-H4, C2-F3; formed F3-H4
ΔE +34.6 kcal/mol

FC(F)(F)[CH:1](CC[CH3:3])[F:2]>>FC(F)(F)[CH:1]1CC[CH2:3]1.[FH:2]
broken C1-F2, C3-H4; formed C1-C3, F2-H4
ΔE +14.1 kcal/mol


CSC[CH:1](C)C=[NH:2]>>CSC/[C:1](C)=C/[NH2:2]
broken C1-H3; formed N2-H3
ΔE -2.0 kcal/mol

CSC[CH:1](C)C=[NH:2]>>CSC/[C:1](C)=C\[NH2:2]
broken C1-H3; formed N2-H3
ΔE -1.7 kcal/mol

C[S:1][CH2:2][CH:3](C)C=N>>C[C:3](C=N)=[CH2:2].C[SH:1]
broken S1-C2, C3-H4; formed S1-H4
ΔE +16.9 kcal/mol

C[CH:3](C=N)C[S:2][CH3:1]>>C[C:3]1(C=N)C[S:2]1.[CH4:1]
broken C1-S2, C3-H4; formed C1-H4, S2-C3
ΔE +13.0 kcal/mol

CC(CS[CH3:1])[CH:2]=[NH:3]>>C[C@H]1CS[CH2:1][C@@H:2]1[NH2:3]
broken C1-H4; formed C1-C2, N3-H4
ΔE -16.1 kcal/mol

CSC[CH:1](C)[CH:2]=[NH:3]>>CSC[CH2:1]C.[CH:2]#[N:3]
broken C1-C2, N3-H4; formed C1-H4
ΔE +8.7 kcal/mol


CC(=O)NCC(=[O:1])[O:2]/[N:3]=[CH:4]/C1CO1>>C1OC1[C:4]#[N:3].CC(=O)NCC([OH:1])=[O:2]
broken O2-N3, C4-H5; formed O1-H5
ΔE -31.1 kcal/mol


CC[N:1]1[CH2:2][CH:3]=C=C(C)[CH2:4]1>>CC(C#[CH:3])=[CH2:4].CC[N:1]=[CH2:2]
broken N1-C4, C2-C3
ΔE +7.7 kcal/mol

CC[N:1]1CC(C)=C=[CH:2]C1>>CC[NH+:1]1C[C-](C)C#[C:2]C1
broken C2-H3; formed N1-H3
ΔE +55.3 kcal/mol

CC1=C=CC[N:3]([CH2:2][CH3:1])C1>>CC1=C=CC[NH:3]C1.[CH2:1]=[CH2:2]
broken C1-H4, C2-N3; formed N3-H4
ΔE +20.3 kcal/mol